Calculated reaction energies (gas phase, electronic energies; reactants and products apart; ±0.5 kcal/mol)

{
  "reactant": "CC=O.O=COO",
  "reactions_kcal_mol": [
    {
      "product": "C[C@@H]1OO[C@H](O)O1",
      "reaction_energy": -11
    },
    {
      "product": "CC(OO)OC=O",
      "reaction_energy": -14
    },
    {
      "product": "C=COC(O)OO",
      "reaction_energy": 11,
      "type": "addition"
    },
    {
      "product": "CC(=O)OCOO",
      "reaction_energy": -16,
      "type": "addition"
    }
  ]
}

{
  "reactant": "CC(=O)OC(F)(F)F.O=COO",
  "reactions_kcal_mol": [
    {
      "product": "CC(=O)OOC=O.OC(F)(F)F",
      "reaction_energy": -5
    },
    {
      "product": "CC(OO)(OC=O)OC(F)(F)F",
      "reaction_energy": 4
    },
    {
      "product": "CC(=O)OO.O=COC(F)(F)F",
      "reaction_energy": 0
    },
    {
      "product": "C=C(OC(O)OO)OC(F)(F)F",
      "reaction_energy": 27,
      "type": "addition"
    }
  ]
}

{
  "reactant": "C=C(C)C(C)=O.O=COO",
  "reactions_kcal_mol": [
    {
      "product": "C/C(O)=C(\\C)COOC=O",
      "reaction_energy": -6,
      "type": "addition"
    },
    {
      "product": "CC1=C(C)OC(OO)OC1",
      "reaction_energy": 1,
      "type": "[4+2] cycloaddition"
    },
    {
      "product": "C=C(CC(O)OO)C(C)=O",
      "reaction_energy": -3,
      "type": "addition"
    }
  ]
}